Easiest reactions found, calculated (gas phase, electronic energies; products apart; ±0.03 eV)

reaction, barrier, reaction energy (eV)
C=[N+](CCN)[B-](F)(F)F >> NCCN(CF)B(F)F  2.06  0.77
C=[N+](CCN)[B-](F)(F)F >> C[N+]1([B-](F)(F)F)CC1N  2.10  0.30
C=[N+](CCN)[B-](F)(F)F >> C=N.C=[N+](C)[B-](F)(F)F  2.16  0.96
C=[N+](CCN)[B-](F)(F)F >> C=C[N+](=C)[B-](F)(F)F.N  2.24  0.66
C=NCOC1=CC1(C)OCC >> C=NC[C@@H]1C(=O)[C@]1(C)OCC  1.24  -1.02
C=NCOC1=CC1(C)OCC >> C=NC[C@@H]1C(=O)[C@@]1(C)OCC  1.33  -0.95
C=NCOC1=CC1(C)OCC >> C=NCC(C)(C=C=O)OCC  1.72  -1.99
C=NCOC1=CC1(C)OCC >> C=NCOC1=C(C)C1.CC=O  1.81  0.38
C=NCOC1=CC1(C)OCC >> C=NCOC1(OCC)C=C1C  1.84  -0.33
C=NCOC1=CC1(C)OCC >> C=NCOC1C=C1C.CC=O  1.96  0.18
C=NCOC1=CC1(C)OCC >> CCO[C@@]1(C)C[C@@]12CN=CO2  2.73  -2.25
CCN(N)SS >> CC[NH+](N)S[S-]  1.35  0.60